Lowest calculated barriers found (gas phase, no zero-point energy; products apart; from a machine-learned potential, ±0.03 eV)

reaction, barrier, reaction energy (eV)
CC(=O)NCC(=O)OP(=O)(O)O -> C/C(O)=N/CC(=O)OP(=O)(O)O | 1.41 | 0.67
CC(=O)NCC(=O)OP(=O)(O)O -> CC(=O)N1CC(=O)OP1(O)(O)O | 1.69 | 0.66
N#CCC(=O)OP(=O)(O)O -> N#CC=C=O.O=P(O)(O)O | 1.29 | 1.22
N#CCC(=O)OP(=O)(O)O -> O=C1CC(=O)OP(O)(O)=N1 | 3.08 | 0.71
C#CCC(=O)OP(=O)(O)O -> C#CC=C=O.O=P(O)(O)O | 1.73 | 1.26
C#CCC(=O)OP(=O)(O)O -> O=C(OP(=O)(O)O)C1C=C1 | 3.05 | 0.62
C#CCC(=O)OP(=O)(O)O -> C=C=C.O=C=O.O=P(=O)O | 3.17 | 1.91
C#CCC(=O)OP(=O)(O)O -> O=P(O)(O)Oc1ccco1 | 3.36 | -0.55
C#CCC(=O)OP(=O)(O)O -> O=P(O)(O)OC1C=C=CO1 | 3.72 | 2.57
CP(C)CC(=O)OP(=O)(O)O -> CP(C)C=C=O.O=P(O)(O)O | 1.62 | 1.18
O=C(COC(F)(F)F)OP(=O)(O)O -> O=C=COC(F)(F)F.O=P(O)(O)O | 1.92 | 1.87
O=C(COC(F)(F)F)OP(=O)(O)O -> O=P(O)(O)O/C(O)=C\OC(F)(F)F | 3.30 | 1.00
O=C(COC(F)(F)F)OP(=O)(O)O -> O=C(CF)OP(=O)(O)O.O=C(F)F | 3.75 | 0.49
CC#CCC(=O)OP(=O)(O)O -> CC#CC=C=O.O=P(O)(O)O | 1.75 | 1.29
CC#CCC(=O)OP(=O)(O)O -> C=C=CCC(=O)OP(=O)(O)O | 2.59 | 0.08
CC#CCC(=O)OP(=O)(O)O -> CC#C/C=C(/O)OP(=O)(O)O | 3.15 | 0.67
CC#CCC(=O)OP(=O)(O)O -> Cc1ccc(OP(=O)(O)O)o1 | 3.37 | -0.55
CC#CCC(=O)OP(=O)(O)O -> CC1=C=CC(OP(=O)(O)O)O1 | 3.70 | 2.34
CC(=O)CC(=O)OP(=O)(O)O -> CC(=O)C=C=O.O=P(O)(O)O | 1.68 | 1.13
CC(=O)CC(=O)OP(=O)(O)O -> C/C(O)=C\C(=O)OP(=O)(O)O | 2.51 | 0.19
CC(=O)CC(=O)OP(=O)(O)O -> C/C(O)=C/C(=O)OP(=O)(O)O | 3.06 | -0.14
C[Si](C)(C)CC(=O)OP(=O)(O)O -> C=C=O.C[Si](C)(C)OP(=O)(O)O | 1.61 | 0.29
C[Si](C)(C)CC(=O)OP(=O)(O)O -> C[Si](C)(C)C=C=O.O=P(O)(O)O | 1.95 | 1.23
C[Si](C)(C)CC(=O)OP(=O)(O)O -> C.C[Si](C)=CC(=O)OP(=O)(O)O | 3.69 | 1.92